Computed reactions and their energies (gas phase, no zero-point energy; relative to separate molecules; machine-learned potential, ±0.8 kcal/mol)

# CC1CP1O.N/N=N/C(O)F
  CC(C)P(O)OC(F)/N=N/N   energy change -37.5 kcal/mol